Easiest reactions found, calculated (gas phase, no zero-point energy; reactants and products apart; closed-shell steps only)

Reactions of C=C1OC1(C)C=S
* C#CO/C(C)=C/S, barrier 2.69 ± 0.02 eV   ΔE 0.72 ± 0.02 eV
Reactions of C=C(C)c1ccccn1.c1ccoc1
* C=C(CC1C=COC1)c1ccccn1, barrier 1.93 ± 0.04 eV   ΔE -0.20 ± 0.04 eV  (addition)
* C=C(C)C1(c2ccoc2)C=CCC=N1, barrier 2.62 ± 0.04 eV   ΔE 0.56 ± 0.04 eV  (addition)
Reactions of C=NC1CC1=C.CC(=S)C(=O)S
* C=N[C@@H]1C[C@@]1(C)OC(=S)C(C)=S, barrier 1.16 ± 0.04 eV   ΔE -1.08 ± 0.04 eV  (addition)
* C=N[C@@H]1C[C@@H]1COC(=S)C(C)=S, barrier 1.26 ± 0.04 eV   ΔE -1.04 ± 0.04 eV  (addition)
Reactions of N=C[Si@@H](O)[C@](O)(Cl)C=O
* Cl.N=C[SiH](O)C(=O)C=O, barrier 2.01 ± 0.03 eV   ΔE 0.76 ± 0.03 eV  (loss of hydrogen chloride)
* C=N.O=CC(=O)[SiH](O)Cl, barrier 2.34 ± 0.03 eV   ΔE -0.39 ± 0.03 eV
Reactions of CP(C)NC(C)(C)S
* CP(C)[NH2+]C(C)(C)[S-], barrier 1.53 ± 0.02 eV   ΔE 1.06 ± 0.02 eV  ([1,3] hydrogen shift)
* CC(C)=NP(C)C.S, barrier 1.67 ± 0.02 eV   ΔE 0.67 ± 0.02 eV  (loss of hydrogen sulfide)
* C.C/P=[NH+]/C(C)(C)[S-], barrier 2.58 ± 0.02 eV   ΔE 1.88 ± 0.09 eV  (loss of methane)
* C=C(C)S.CP(C)N, barrier 3.34 ± 0.02 eV   ΔE 0.83 ± 0.02 eV
Reactions of N#CN1CC(N=O)P1
* N#C[N+]1=PC(N[O-])C1, barrier 1.09 ± 0.02 eV   ΔE 0.50 ± 0.09 eV  ([1,3] hydrogen shift)
* N#CN1CC=NOP1, barrier 1.15 ± 0.03 eV   ΔE -1.59 ± 0.02 eV  ([1,3] shift of a group)
* N#C[N+](=P)C/C=N/[O-], barrier 1.40 ± 0.09 eV   ΔE 0.83 ± 0.09 eV  (ring opening)
* C1=NOP1.C=NC#N, barrier 1.68 ± 0.02 eV   ΔE 0.49 ± 0.02 eV
* N#C[N+]1=CC(N[O-])P1, barrier 2.16 ± 0.02 eV   ΔE 1.55 ± 0.09 eV  ([1,3] hydrogen shift)
* N#CN1C/C(=N/O)P1, barrier 2.57 ± 0.02 eV   ΔE -0.63 ± 0.02 eV  ([1,3] hydrogen shift)